Isomers, calculated energies in kJ/mol (electronic energies, gas phase; best shapes found; ±2 kJ/mol)

C=C(/C=C/N)CC(N)=S  0
CC(=C=CN)CC(N)=S  76
CC(=C=CN)CC(=N)S  122
CC(N)(S)CC#CC=N  143
NC=C=C1CC(N)(S)C1  183
N[C@@H]1C#CC[C@@](N)(S)C1  246
NC=C=C1CC([NH3+])([S-])C1  272

CS[C@@H]1CC[C@@H](C)C1=O  0
C=CC(=O)C(CC)SC  72
C=C/C(O)=C(/CC)SC  111

CCC(=O)C(=O)C(C)C  0
C/C=C(/O)C(=O)C(C)C  42
CC(C)C(=O)C1(O)CC1  74
C/C=C(/O)C(O)=C(C)C  76
C=C/C(O)=C(\O)C(C)C  96
C/C=C1/OC1(O)C(C)C  145

C/N=C1\CC=C1S  0
C=NC1=C(S)CC1  2
C=CC(S)=C=NC  17
C/[NH+]=C1\CC=C1[S-]  39
CNC1=CC=C1S  157

C=C1CC[SiH2]C1  0
C=CC(=C)C[SiH3]  82
[SiH3]CC1=CCC1  120
C=CC1(C)C[SiH2]1  131

CCCC(=O)C(C)(C)[SiH2]N  0
CCC(N)C(O[SiH3])=C(C)C  74
CCC(N)C(=O)C(C)(C)[SiH3]  122
CC/C(N)=C(\O)C(C)(C)[SiH3]  184